Loss of methanol, calculated barrier and reaction energy (electronic energies, gas phase; products apart; closed-shell steps only)

barrier, reaction energy in kcal/mol
CO[C@]1(O)CO[C@@]1(F)C#N | CO.N#CC1(F)OCC1=O | 48.1 ± 0.7 | 17.9 ± 0.7
CNC(OC)C(=O)OC | C/N=C\C(=O)OC.CO | 57.1 ± 0.6 | 17.2 ± 0.6
CCC/C=N/OC | CCCC#N.CO | 57.5 ± 0.5 | -28.0 ± 0.5
CCC(C)(C)/N=C(/C)OC | C=C=NC(C)(C)CC.CO | 64.8 ± 0.7 | 29.4 ± 0.7
CCC1=C(C)CC1OC | C=C1CC=C1CC.CO | 78.0 ± 0.4 | 20.4 ± 0.4
C=C(/C=C(/C)O)OC | C#C/C=C(/C)O.CO | 87.8 ± 0.3 | 34.8 ± 0.3